Easiest reactions found, calculated (gas phase, no zero-point energy; products apart; closed-shell steps only)

reaction, barrier, reaction energy (kcal/mol)
C=NC(C)C#CN -> CC1C#CNCN1 | 54.3 ± 0.5 | +27.8 ± 0.5
C=NC(C)C#CN -> CC1=NCC(N)=C1 | 60.6 ± 0.5 | -49.9 ± 0.5
C=NC(C)C#CN -> CC1C=C(N)C=N1 | 60.8 ± 0.5 | -44.2 ± 0.5
C=NC(C)C#CN -> CC1C(=C=N)N1C | 61.0 ± 0.5 | +14.5 ± 0.5
C=NC(C)C#CN -> C=N/C(C)=C\[C]N | 62.3 ± 0.5 | +8.0 ± 0.5
C=NC(C)C#CN -> C=NC(C)C=C=N | 74.8 ± 0.5 | -11.4 ± 0.5
C[C@H]1C=C(F)[C@@H](N)O1 -> CC(O)/C=C(/F)C=N | 56.6 ± 0.6 | +6.9 ± 0.6
C[C@H]1C=C(F)[C@@H](N)O1 -> CC(/C=C/F)OC=N | 78.9 ± 0.6 | +6.3 ± 0.6
C=C=C(N)C(=C)N1CC1 -> C=C=C(N)C1=NCCC1 | 41.4 ± 2.1 | -40.4 ± 0.7
C=C=C(N)C(=C)N1CC1 -> C=C1CCN2C(=C)C12N | 50.3 ± 0.7 | -24.1 ± 0.6
C=C=C(N)C(=C)N1CC1 -> C=C=C(N)/C(C)=N/C=C | 76.8 ± 0.7 | -23.4 ± 0.7
C[C@H]1C(=O)O[C@@]1(C)F -> C/C=C(/C)F.O=C=O | 41.0 ± 0.6 | -6.0 ± 0.6
CCC#CO/C(C)=N/C -> C=NC1(C)O/C1=C\CC | 67.2 ± 0.7 | -7.3 ± 0.6
CC(C)(C)C(C)(F)S -> CC(=S)C(C)(C)C.F | 43.1 ± 0.6 | +11.1 ± 0.6
CC(C)(C)C(C)(F)S -> C=C(S)C(C)(C)C.F | 54.3 ± 0.6 | +15.2 ± 0.6
CC(C)(C)C(C)(F)S -> C=C(F)C(C)(C)C.S | 65.4 ± 0.6 | +20.6 ± 0.6
CC(C)(C)C(C)(F)S -> CC(C)C.CC(F)=S | 76.5 ± 0.6 | +17.0 ± 0.6
CC(C)(C)C(C)(F)S -> CC(C)=C(C)S.CF | 105.8 ± 0.6 | +27.1 ± 0.6